Easiest reactions found, calculated (electronic energies, gas phase; products apart; closed-shell steps only; machine-learned potential)

Reactions of C(=C\C1CC1)/Cc1ccccc1
→ C=CC/C=C/Cc1ccccc1: Ea = 260 ± 9 kJ/mol, energy change -21 ± 2 kJ/mol
→ C=C(C)/C=C/Cc1ccccc1: Ea = 296 ± 9 kJ/mol, energy change -53 ± 2 kJ/mol
Reactions of C=C[C@H]1C[C@H]1[SiH3]
→ C/C=C\CC=[SiH2]: Ea = 169 ± 2 kJ/mol, energy change 55 ± 2 kJ/mol
→ C/C=C/CC=[SiH2]: Ea = 200 ± 2 kJ/mol, energy change 51 ± 2 kJ/mol
→ [SiH3]C1CC=CC1: Ea = 208 ± 9 kJ/mol, energy change -91 ± 2 kJ/mol  ([1,3] shift of a group)
→ C=CC([SiH3])C=C: Ea = 217 ± 9 kJ/mol, energy change -18 ± 2 kJ/mol
→ C=CC/C=C\[SiH3]: Ea = 241 ± 2 kJ/mol, energy change -19 ± 2 kJ/mol
→ C1C[C@H]2C[C@H]2[SiH2]1: Ea = 263 ± 2 kJ/mol, energy change -90 ± 2 kJ/mol
→ C[C@@H]1[C@H]2C[C@@]12[SiH3]: Ea = 415 ± 2 kJ/mol, energy change 43 ± 2 kJ/mol
Reactions of CS[C@H]1C[C@@H]1/C=C\Cl
→ CS/C=C/C=C\CCl: Ea = 229 ± 9 kJ/mol, energy change -34 ± 2 kJ/mol
Reactions of CC#C/C=C/[C@H]1C[C@@H]1c1cccs1
→ C=C(/C=C\CC#CC)c1cccs1: Ea = 252 ± 4 kJ/mol, energy change -22 ± 4 kJ/mol
Reactions of C=CC/C=C/[C@H]1C[C@@H]1CCl
→ C=CCC/C=C\C(=C)CCl: Ea = 278 ± 9 kJ/mol, energy change -24 ± 3 kJ/mol
→ C[C@@H]1C[C@H]1/C=C1\C[C@@H]1CCl: Ea = 297 ± 3 kJ/mol, energy change 54 ± 3 kJ/mol
→ C=CC/C=C/C1CC1=C.Cl: Ea = 300 ± 3 kJ/mol, energy change 123 ± 3 kJ/mol  (loss of hydrogen chloride)
→ C#C.C=CC[C@H]1C[C@@H]1CCl: Ea = 306 ± 3 kJ/mol, energy change 166 ± 3 kJ/mol  (loss of acetylene)
→ C=C/C=C/C=C/CCCCl: Ea = 350 ± 3 kJ/mol, energy change -66 ± 3 kJ/mol
Reactions of N/C=C\C1CC1
→ CC/C=C/C=N: Ea = 205 ± 2 kJ/mol, energy change -49 ± 2 kJ/mol
→ C=CC/C=C\N: Ea = 256 ± 9 kJ/mol, energy change -22 ± 2 kJ/mol
→ N=CCC1CC1: Ea = 299 ± 2 kJ/mol, energy change -1 ± 2 kJ/mol  ([1,3] hydrogen shift)
→ N=CC=C1CC1.[H][H]: Ea = 308 ± 2 kJ/mol, energy change 174 ± 2 kJ/mol  (loss of hydrogen)
→ CC/C=C/[C]N: Ea = 397 ± 2 kJ/mol, energy change 102 ± 2 kJ/mol
Reactions of C#CC[C@H]1C[C@@H]1/C=C\CC(=O)O
→ C#CC[C@H]1C/C1=C\[C@H]1CC1(O)O: Ea = 266 ± 2 kJ/mol, energy change 189 ± 2 kJ/mol
→ C=C=C.O=C(O)C/C=C\C1C=C1: Ea = 302 ± 2 kJ/mol, energy change 210 ± 2 kJ/mol
→ C#CC[C@H]1C[C@@H]1/C=C\C.O=C=O: Ea = 319 ± 2 kJ/mol, energy change -19 ± 2 kJ/mol  (loss of carbon dioxide)
→ C#CC[C@H]1C[C@@H]1[C@@H]1C=C[C@H](O)O1: Ea = 392 ± 9 kJ/mol, energy change 72 ± 2 kJ/mol
Reactions of CS[C@H]1C[C@H]1/C=C\S(C)(=O)=O
→ CSC1CC1C=C=S(C)(=O)O: Ea = 269 ± 3 kJ/mol, energy change 225 ± 3 kJ/mol  ([1,3] hydrogen shift)
→ C.CSC1C/C1=C\C=S(=O)=O: Ea = 355 ± 3 kJ/mol, energy change 173 ± 3 kJ/mol  (loss of methane)